Calculated reaction path (gas phase, no zero-point energy; ±0.7 kcal/mol)

C[O+]1[BH2-]CC(C)(NO)C1=O → C=[O+][BH2-]CC(C)(C=O)NO

Reactant (Å):
B -1.1 0.5 1.4
C -1.2 0.8 -0.2
C -0.0 -0.0 -0.8
C -0.5 -1.5 -1.1
N 0.6 0.6 -2.0
O -0.4 0.6 -3.1
C 1.1 -0.1 0.2
O 2.2 -0.4 0.0
O 0.6 0.3 1.4
C 1.4 0.1 2.6
H -1.5 -0.6 1.7
H -1.3 1.4 2.1
H -2.1 0.5 -0.7
H -1.0 1.8 -0.4
H -0.9 -1.9 -0.2
H 0.4 -2.1 -1.4
H -1.2 -1.5 -1.9
H 1.3 0.0 -2.4
H -0.6 1.5 -3.2
H 1.7 -1.0 2.6
H 2.3 0.7 2.5
H 0.8 0.3 3.4

Transition state (Å), 61.3 kcal/mol above it:
B -1.0 0.9 1.4
C -0.8 1.0 -0.2
C 0.2 -0.1 -0.8
C -0.3 -1.5 -0.6
N 0.5 0.2 -2.2
O -0.7 0.1 -2.9
C 1.5 0.2 -0.1
O 2.5 0.6 -0.2
O 0.4 1.0 2.0
C 1.0 -0.1 2.2
H -1.5 -0.1 1.8
H -1.6 1.9 1.8
H -1.8 0.8 -0.7
H -0.5 1.9 -0.5
H -0.7 -1.7 0.4
H 0.5 -2.2 -0.8
H -1.2 -1.7 -1.2
H 1.1 -0.6 -2.5
H -0.9 1.1 -3.1
H 1.3 -0.7 1.2
H 2.0 -0.0 2.7
H 0.4 -0.9 2.7

Product (Å), at 30.2 kcal/mol:
B -0.9 0.5 1.5
C -0.7 0.8 -0.1
C 0.2 -0.2 -0.9
C -0.6 -1.6 -1.0
N 0.5 0.4 -2.2
O -0.6 0.4 -3.0
C 1.4 -0.5 -0.2
O 2.6 -0.4 -0.6
O 0.3 1.3 2.2
C 1.0 0.7 3.1
H -0.9 -0.6 1.9
H -1.8 1.2 1.9
H -1.7 0.8 -0.6
H -0.3 1.8 -0.3
H -0.8 -2.0 -0.1
H 0.1 -2.3 -1.6
H -1.5 -1.4 -1.6
H 1.2 -0.2 -2.6
H -0.7 1.3 -3.2
H 1.3 -0.9 0.9
H 1.8 1.2 3.6
H 0.7 -0.3 3.4

Bond lengths, start to saddle to product (Å; atoms in order): C7–O9 1.38, 2.53, 3.21; C10–H20 1.09, 1.20, 2.80; C7–H20 2.68, 1.59, 1.11